Calculated reactions, lowest barriers found (gas phase, electronic energies; reactants and products apart; closed-shell steps only; from a machine-learned potential)

**C#CCC(S)NC**
→ C#CCC([S-])[NH2+]C: barrier 29.0 ± 0.5 kcal/mol; reaction energy +16.4 ± 0.5 kcal/mol
→ C#CC/C=N/C.S: barrier 42.0 ± 0.5 kcal/mol; reaction energy +16.6 ± 0.5 kcal/mol
→ C=C=C.CNC=S: barrier 44.0 ± 0.6 kcal/mol; reaction energy +5.7 ± 0.5 kcal/mol
→ C=C1CC(NC)S1: barrier 69.3 ± 0.5 kcal/mol; reaction energy -18.9 ± 0.5 kcal/mol

* * *

**NCC1CN=N1**
→ C=N/N=C/CN: barrier 33.4 ± 0.4 kcal/mol; reaction energy -9.3 ± 0.4 kcal/mol
→ C=CCN.N#N: barrier 36.0 ± 2.1 kcal/mol; reaction energy -55.3 ± 0.4 kcal/mol
→ C1=NNC1.C=N: barrier 50.5 ± 0.4 kcal/mol; reaction energy +27.2 ± 0.4 kcal/mol
→ NCC1C=NN1: barrier 52.1 ± 0.6 kcal/mol; reaction energy +1.8 ± 0.4 kcal/mol
→ C=C1CN=N1.N: barrier 64.4 ± 0.4 kcal/mol; reaction energy +15.9 ± 0.4 kcal/mol
→ C1NN2CC1N2: barrier 65.0 ± 2.0 kcal/mol; reaction energy +23.8 ± 0.4 kcal/mol

* * *

**C/N=C1\CN=N1.CCCC=N**
→ CCCC1NN2CC(=N2)N1C: barrier 56.4 ± 0.8 kcal/mol; reaction energy +50.4 ± 0.8 kcal/mol

* * *

**C=C=C=C(/C=C\Cl)CC**
→ C=C=C1C(CC)=CC1Cl: barrier 42.8 ± 0.6 kcal/mol; reaction energy -1.6 ± 0.6 kcal/mol
→ CCC1=CC(Cl)CC#C1: barrier 47.3 ± 0.8 kcal/mol; reaction energy +12.8 ± 0.6 kcal/mol
→ CC#CC(=C=CCl)CC: barrier 68.6 ± 0.7 kcal/mol; reaction energy +4.1 ± 0.6 kcal/mol
→ CC#CC1(/C=C\Cl)CC1: barrier 75.0 ± 2.1 kcal/mol; reaction energy +1.0 ± 0.6 kcal/mol

* * *

**C[C@H]1C(=O)[C@H](C)C1(C)CO**
→ C/C=C(\C)CO.CC=C=O: barrier 46.2 ± 0.4 kcal/mol; reaction energy +27.3 ± 0.4 kcal/mol
→ C/C=C(/C)CO.CC=C=O: barrier 49.8 ± 0.4 kcal/mol; reaction energy +28.2 ± 0.4 kcal/mol
→ CC[C@]1(C)COC(=O)[C@@H]1C: barrier 63.8 ± 0.4 kcal/mol; reaction energy -29.6 ± 0.4 kcal/mol
→ CC[C@@]1(C)COC(=O)[C@@H]1C: barrier 64.4 ± 0.5 kcal/mol; reaction energy -30.1 ± 0.4 kcal/mol
→ C[C@H]1C(=O)[C@H](C)C[C@@]1(C)O: barrier 84.0 ± 0.5 kcal/mol; reaction energy -25.1 ± 0.4 kcal/mol

* * *

**C#C/C(=C\C)SCOC**
→ C#C[C-](CC)/[S+]=C/OC: barrier 66.6 ± 0.6 kcal/mol; reaction energy +34.4 ± 0.6 kcal/mol

* * *

**O=NC1=C=CN=CS1**
→ C1=NC=C2ON=C2S1: barrier 15.1 ± 0.6 kcal/mol; reaction energy -30.6 ± 0.6 kcal/mol
→ O=NC#C/C=N\C=S: barrier 30.4 ± 0.6 kcal/mol; reaction energy +14.2 ± 0.6 kcal/mol
→ C#CC(=S)N=O.C#N: barrier 36.4 ± 2.1 kcal/mol; reaction energy +14.7 ± 2.1 kcal/mol

* * *

**C#CB1N=C(CCN)C[SiH2]1**
→ C#CB1NC(=C)C[SiH2]1.C=N: barrier 34.6 ± 0.7 kcal/mol; reaction energy +4.5 ± 0.7 kcal/mol
→ C#CB=NC1(CCN)C[SiH2]1: barrier 45.8 ± 0.7 kcal/mol; reaction energy +18.9 ± 0.7 kcal/mol
→ C#CB1NC(CC=N)C[SiH2]1: barrier 47.9 ± 0.7 kcal/mol; reaction energy -21.0 ± 0.7 kcal/mol
→ C#CB1N=C(C=C)C[SiH2]1.N: barrier 52.7 ± 0.7 kcal/mol; reaction energy +13.0 ± 0.7 kcal/mol

* * *

**CNC1=C(F)NC1**
→ C=C(NC)C(=N)F: barrier 28.2 ± 0.5 kcal/mol; reaction energy -30.9 ± 0.5 kcal/mol
→ CNC1[CH-][NH+]=C1F: barrier 61.1 ± 0.5 kcal/mol; reaction energy +33.7 ± 0.5 kcal/mol
→ CNC1=C(F)N=C1.[H][H]: barrier 80.0 ± 0.5 kcal/mol; reaction energy +60.8 ± 0.5 kcal/mol
→ C=[NH+][C-](F)/C=N\C: barrier 93.7 ± 0.6 kcal/mol; reaction energy +12.1 ± 0.5 kcal/mol

* * *

**CNCOO/N=C(/N)C(=O)O**
→ CNC=O.NC(N=O)C(=O)O: barrier 20.8 ± 0.8 kcal/mol; reaction energy -47.7 ± 0.8 kcal/mol
→ C=O.CNC(N)(N=O)C(=O)O: barrier 22.4 ± 1.0 kcal/mol; reaction energy -23.8 ± 0.8 kcal/mol
→ CNCOONC(=N)C(=O)O: barrier 50.2 ± 0.8 kcal/mol; reaction energy +0.3 ± 0.8 kcal/mol

* * *

**CC12CCCN1O2**
→ CC1(O)CCC=N1: barrier 48.4 ± 0.5 kcal/mol; reaction energy -41.2 ± 0.5 kcal/mol
→ CC(=O)CCC=N: barrier 52.8 ± 0.5 kcal/mol; reaction energy -36.7 ± 0.5 kcal/mol
→ CC1=CCCN1O: barrier 65.0 ± 0.5 kcal/mol; reaction energy +0.1 ± 0.5 kcal/mol
→ C=C1CCCN1O: barrier 66.5 ± 0.5 kcal/mol; reaction energy +2.5 ± 0.5 kcal/mol
→ C[C@]1(O)[C@H]2CCN21: barrier 66.7 ± 2.1 kcal/mol; reaction energy +0.8 ± 0.5 kcal/mol

* * *

**O=c1nc(O)[nH]oc1=O**
→ O=c1[nH]oc(=O)c(=O)[nH]1: barrier 33.0 ± 0.6 kcal/mol; reaction energy -15.8 ± 0.6 kcal/mol
→ N=C(O)N=C=O.O=C=O: barrier 36.9 ± 2.2 kcal/mol; reaction energy -58.7 ± 0.6 kcal/mol
→ NOC(=O)C(=O)N=C=O: barrier 46.6 ± 0.6 kcal/mol; reaction energy -4.8 ± 0.6 kcal/mol
→ O=c1onc([OH2+])nc1[O-]: barrier 62.8 ± 0.6 kcal/mol; reaction energy +50.2 ± 0.6 kcal/mol
→ O=c1onc(O)nc1O: barrier 76.5 ± 0.6 kcal/mol; reaction energy -5.8 ± 0.6 kcal/mol